C[Si](C)(Cl)CCl with 6 partners: lowest calculated barriers found (gas phase, no zero-point energy; reactants and products apart; closed-shell steps only; ±0.7 kcal/mol)

barrier and reaction energy in kcal/mol
hydrogen fluoride → C[Si](C)(F)CCl.Cl   28.3   -8.4
phenol → C.C[Si](Cl)(CCl)Oc1ccccc1   48.8   -24.8
hydroxyborane → C[Si](C)(Cl)C(Cl)[BH2-][OH2+]   49.4   9.1
cyclopentadiene → C[Si](C)(Cl)[C@@H](Cl)[C@@H]1C=CCC1   51.0   -19.7
hydrogen sulfide → C.C[Si](S)(Cl)CCl   52.9   -14.7
N,N-dimethylvinylamine → C[C@@H](C[Si@@](C)(Cl)CCl)N(C)C   56.9   -16.5